Calculated relative energies of isomers, kcal/mol (gas phase, electronic energies; best shapes found; from a machine-learned potential, ±0.6 kcal/mol)

| isomer | energy |
|---|---|
| CC1=CCCC1=S | 0.0 |
| CC1=CCC=C1S | 7.2 |
| CC1=CC(C)C1=S | 25.8 |
| CC1=C(S)[C@@H]2C[C@H]12 | 50.5 |

| isomer | energy |
|---|---|
| O=CC1CC=CS1 | 0.0 |
| O=C1[C@@H]2CC[C@H]1S2 | 3.5 |
| O/C=C1\CC=CS1 | 7.7 |
| O=CC/C=C\C=S | 16.7 |
| O=C/C=C/CC=S | 17.2 |
| S=CC1CC=CO1 | 18.6 |
| O=C=CCCC=S | 19.8 |
| C=CC1OC=CS1 | 19.9 |
| O[C@@H]1[C@@H]2C=C[C@H]1S2 | 28.0 |

| isomer | energy |
|---|---|
| C[C@@H]1[C@@H](N)[C@@](C)(Br)O[C@@H]1N | 0.0 |
| C/C(Br)=C(\N)[C@@H](C)[C@@H](N)O | 13.2 |
| C[C@H](Br)[C@]1(N)O[C@H](N)[C@@H]1C | 15.6 |
| C/C(Br)=C(\[NH3+])[C-](C)C(N)O | 69.4 |

| isomer | energy |
|---|---|
| CC1=C(/C=N/O)C(C)NCC1 | 0.0 |
| CC1=C(CN=O)C(C)NCC1 | 18.7 |
| C=C1CCN[C@@H](C)[C@@]12CN2O | 26.1 |
| C=N[C@@H](C)[C@H](CN=O)C(=C)C | 36.9 |
| CC1=C(CN=O)C(C)[NH2+]C[CH-]1 | 61.0 |

| isomer | energy |
|---|---|
| C[C@@H](Br)[C@H]1C=NC(C)(C)NN1 | 0.0 |
| C=C(C)NN[C@H](C=N)[C@@H](C)Br | 15.9 |
| C[C-](Br)C1C=NC(C)(C)N[NH2+]1 | 61.4 |

| isomer | energy |
|---|---|
| CC(C)=C(Cl)C1(CN)CC1 | 0.0 |
| C=C(C)C(Cl)C1(CN)CC1 | 1.5 |
| C=C(C(C)Cl)C1(CN)CC1 | 3.2 |
| C[C@@H]1C[C@@]1(Cl)C1(CN)CC1 | 10.0 |

| isomer | energy |
|---|---|
| CN1CCC(C)(O)C1=S | 0.0 |
| CCN(C)C(=S)C(C)=O | 13.7 |
| C/N=C/CC(C)(O)C=S | 31.2 |
| C=CC(C)(O)/C(S)=N/C | 31.4 |
| CN1CC[C@@]2(C)O[C@@]12S | 33.4 |

| isomer | energy |
|---|---|
| C=NOCC=O | 0.0 |
| C1=CONCO1 | 3.8 |
| C=NO/C=C/O | 10.2 |
| C=COCN=O | 21.2 |

| isomer | energy |
|---|---|
| C#CC1(C(=O)P)CC1 | 0.0 |
| C#C[C@H]1C[C@@H]1C(=O)P | 0.4 |
| C#CC(=C)/C=C(/O)P | 5.3 |
| C=C=C1CC1C(O)=P | 16.7 |
| C#C[C@@]12C[C@@H]1[C@@]2(O)P | 31.2 |

| isomer | energy |
|---|---|
| CO[C@@H]1C(=S)OC(=N)[C@@H]1C | 0.0 |
| CO[C@H](C(=O)S)[C@]1(C)C=N1 | 37.1 |
| CO[C@@H]1C(=S)ON=C[C@@H]1C | 40.3 |